Calculated relative energies of isomers, kcal/mol (gas phase, electronic energies; best shapes found; machine-learned potential)

CN=C=[NH+][B-](F)(F)F  0.0
C[NH+](C#N)[B-](F)(F)F  0.1 ± 0.6
C/N=C(\F)NB(F)F  5.3 ± 0.6

---

C=C1C/C(=N\C)[Si](C)(Br)C1  0.0
C=C1C/C(=N\C)[Si@H](C)[C@@H]1Br  37.0 ± 0.7
C=N[C@]12C[C@@]1(C)[C@@H](Br)[Si@H]2C  56.1 ± 0.7
C=C1CC(NC)=[Si](C)C1Br  56.7 ± 0.7
C=C(C)C(Br)[Si](C)=C=NC  72.1 ± 0.7

---

C=C(C#CCNC)CO  0.0
CNCC#CC1COC1  12.5 ± 0.6
C[NH2+]CC#C[C-]1COC1  67.9 ± 0.6

---

C=CC(C)C(=S)SC  0.0
C=CC(C)C(=S)CS  6.1 ± 0.6
C=C[C@H](C)[C@]1(S)CS1  7.5 ± 0.6
C=CC(C)C(=[SH+])C[S-]  52.8 ± 2.1

---

CC(=O)/C(O)=C/N(C)C  0.0
CC(=O)C1CN(C)CO1  3.1 ± 0.6
CC(=O)C(=O)CN(C)C  4.9 ± 0.6
CC(=O)/C(O)=C\N(C)C  7.7 ± 0.6
C=C(O)C(=O)CN(C)C  8.8 ± 0.6
CN(C)/C=C1/OC1(C)O  37.0 ± 0.6
C=[N+](C)C/C(O)=C(/C)[O-]  46.6 ± 0.6

---

C=C(O)/C(CCC)=N\N  0.0
CCC(/C=C(/C)O)N=N  3.3 ± 0.6
CCC1/C(=C(\C)O)N1N  30.0 ± 0.6

---

C=C(C)SC(=O)C=C=O  0.0
CC1COC(=C=C=O)S1  12.7 ± 0.6
C=CCOC(=S)C=C=O  13.6 ± 0.6
C=CCOC(S)=C=C=O  34.3 ± 0.6
CC([S-])COC#CC#[O+]  88.4 ± 2.1

---

CC(=O)NCC(=O)/C(O)=C\O  0.0
CC(=O)NCC(=O)C(=O)CO  0.5 ± 0.8
C=C1NCC(O)(C(=O)CO)O1  19.3 ± 0.8
CC(=O)/[NH+]=C\C([O-])=C(/O)CO  38.0 ± 2.1
CC1=[NH+][CH-]C(O)(C(=O)CO)O1  49.5 ± 0.8